Calculated reaction energies (gas phase, electronic energies; products apart; closed-shell steps only)

Reactions of N[C@@]1(O)CON=C1[C@@H](Br)CO

| product | reaction energy (kJ/mol) |
|---|---|
| N.O=C1CON=C1C(Br)CO | +32 ± 3 |
| N=C([C@@H](Br)CO)[C@](N)(O)C=O | -97 ± 3 |
| N=C1CON=C1C(Br)CO.O | +40 ± 3 |
| N[C@@]12CON[C@]1([C@@H](Br)CO)O2 | +91 ± 3 |
| NC1(O)CON/C1=C(\Br)CO | +57 ± 3 |

Reactions of CC(C)(C)C1=NCC1

| product | reaction energy (kJ/mol) |
|---|---|
| C=NC(=C)C(C)(C)C | 0 ± 2 |
| CC(C)(C)C1=[NH+][CH-]C1 | +184 ± 2 |

Reactions of O=C1CCC1c1ccc(C(F)(F)F)cc1

| product | reaction energy (kJ/mol) |
|---|---|
| C=C.O=C=Cc1ccc(C(F)(F)F)cc1 | +106 ± 4 |
| C=C=O.C=Cc1ccc(C(F)(F)F)cc1 | +95 ± 4 |
| O=CC1(c2ccc(C(F)(F)F)cc2)CC1 | +22 ± 4 |
| OC1=C(c2ccc(C(F)(F)F)cc2)CC1 | +36 ± 4 |
| O=C[C@@H]1C[C@H]1c1ccc(C(F)(F)F)cc1 | +23 ± 4 |

Reactions of CCOC(C)(C)BO

| product | reaction energy (kJ/mol) |
|---|---|
| CC1(C)OCCB1O.[H][H] | +55 ± 2 |
| CC(C)B=O.CCO | -15 ± 2 |
| C=C(C)BO.CCO | +60 ± 2 |
| CC(C)OCCBO | -1 ± 2 |
| CCB(O)OC(C)C | -207 ± 2 |
| C=C.CC(C)(O)BO | +70 ± 2 |

Reactions of C=C1NC2=NCC=C12

| product | reaction energy (kJ/mol) |
|---|---|
| C=C1NC2=C1CC=N2 | +45 ± 2 |
| C=C1NC2=C1C=CN2 | -1 ± 2 |
| C=C([NH-])C1=CC[N+]#C1 | +165 ± 9 |

Reactions of CC(=O)OC(=[NH2+])Cc1ccc(C)cc1

| product | reaction energy (kJ/mol) |
|---|---|
| CC(=O)[NH2+]C(=O)Cc1ccc(C)cc1 | +96 ± 4 |

Reactions of C[C@]12C=N[C@](C)(OC1)[C@@H]2O

| product | reaction energy (kJ/mol) |
|---|---|
| CC1=NC[C@@](C)(C=O)[C@H]1O | -24 ± 3 |

Reactions of CCC1C=C(OC(=N)C#N)O1

| product | reaction energy (kJ/mol) |
|---|---|
| CC/C=C/C(=O)OC(=N)C#N | -153 ± 3 |
| CCC1CC(=O)O1.N#CC#N | -99 ± 3 |
| CCC1C=C(O)O1.N#CC#N | +38 ± 3 |
| C#COC(=N)C#N.CCC=O | +135 ± 3 |